Computed reactions and barriers (gas phase, electronic energies; reactants and products apart; closed-shell steps only; machine-learned potential)

BrC(=[CH2:1])[N:2]1C[O:3]1.C1C2P1O[C:5]2=[S:4] → BrC1=[N:2]C[O:3][C@@:5]2(OP3C[C@@H]32)[S:4][CH2:1]1 (two become one): broken N2-O3; formed C1-S4, O3-C5; barrier 65 ± 9 kJ/mol, energy change -315 ± 4 kJ/mol

C1=C[CH2:2]C(=[CH2:1])P1.N=C1N[CH:4]=[CH:3]1 → N=C1N[CH:4]([CH2:1]c2[pH]cc[cH:2]2)[CH2:3]1 (addition): broken C2-H5; formed C1-C4, H5-C3; barrier 102 ± 3 kJ/mol, energy change -197 ± 3 kJ/mol

C=C1C[CH:1]=[CH:2]P1.N=C1[CH:3]=C[NH:4]1 → C=C1C[C@@H:1]([C@H:3]2C=[N:4]C2=N)[CH2:2]P1 (addition): broken N4-H5; formed C1-C3, C2-H5; barrier 109 ± 3 kJ/mol, energy change -135 ± 3 kJ/mol

C=C1P[CH:2]=C[CH2:1]1.N=C1N[CH:4]=[CH:3]1 → C=C1P[C@@H:2]([C@H:3]2C(=N)N[CH2:4]2)C=[CH:1]1 (addition): broken C1-H5; formed C2-C3, H5-C4; barrier 129 ± 3 kJ/mol, energy change -174 ± 3 kJ/mol

C=C1CC=C[PH:1]1.N=[C:2]1C=C[NH:3]1 → C=C1CC=C[P:1]1[C:2](=N)/C=C\[NH2:3] (two become one): broken P1-H4, C2-N3; formed P1-C2, H4-N3; barrier 147 ± 3 kJ/mol, energy change -211 ± 3 kJ/mol

C1=[CH:4]NC1=[NH:3].C=C1C[CH:1]=[CH:2]P1 → C=C1C[C@H:1]2[C@@H:2](P1)[C@H:4]1C=C(N1)[NH:3]2 ([4+2] cycloaddition): formed C1-N3, C2-C4; barrier 164 ± 3 kJ/mol, energy change 69 ± 3 kJ/mol

C[C:1](C)([CH3:2])[CH:3]=[C:4]1C=CC(=[NH2+])C=C1 → C[C:1]1(C)[CH:3]([CH3:2])[C:4]12C=CC(=[NH2+])C=C2 (rearrangement): broken C1-C2; formed C1-C4, C2-C3; barrier 115 ± 4 kJ/mol, energy change 21 ± 4 kJ/mol

O=C[C:4]#C[N:3]1N=CO[CH:2]1[CH3:1] → O=C[CH:4]=C=[N:3]/N=C\O[CH:2]=[CH2:1] (rearrangement): broken C1-H5, C2-N3; formed C4-H5; barrier 190 ± 3 kJ/mol, energy change 38 ± 3 kJ/mol

CC1OC=[N:1][N:2]1C#C[CH:3]=O → CC(OC=[NH:1])[N:2]=C=C=[C:3]=O (rearrangement): broken N1-N2, C3-H4; formed N1-H4; barrier 251 ± 9 kJ/mol, energy change -121 ± 3 kJ/mol

CC1O[CH:1]=[N:2][N:3]1[C:4]#[C:5]C=O → C[C@@H]1O[C@@H:1]2[N:2]=[C:5](C=O)[C:4]2=[N:3]1 (rearrangement): broken N2-N3; formed C1-C4, N2-C5; barrier 289 ± 3 kJ/mol, energy change -23 ± 3 kJ/mol

C[NH:1]C=C=[C:2](C#N)[Cl:3] → C/[N:1]=C/C#[C:2]C#N.[ClH:3] (loss of hydrogen chloride): broken N1-H4, C2-Cl3; formed Cl3-H4; barrier 103 ± 2 kJ/mol, energy change 51 ± 2 kJ/mol

C[NH:1]C=C=[C:2](Cl)[C:3]#[N:4] → C/[N:1]=C/C#[C:2]Cl.[C-:3]#[NH+:4] (fragmentation): broken N1-H5, C2-C3; formed N4-H5; barrier 242 ± 2 kJ/mol, energy change 191 ± 2 kJ/mol

CCC#C/C([NH2:1])=[CH:2]\F → CCC#CC(=[NH:1])[CH2:2]F ([1,3] hydrogen shift): broken N1-H3; formed C2-H3; barrier 253 ± 2 kJ/mol, energy change -21 ± 2 kJ/mol

CCC#C/C([NH2:1])=[CH:2]\F → CCC#C/C([NH3+:1])=[C-:2]\F ([1,3] hydrogen shift): broken C2-H3; formed N1-H3; barrier 265 ± 2 kJ/mol, energy change 243 ± 2 kJ/mol

C[CH2:1]C#C/C(N)=[CH:2]\F → C[CH:1]=C=C=C(N)[CH2:2]F ([1,5] hydrogen shift): broken C1-H3; formed C2-H3; barrier 277 ± 2 kJ/mol, energy change 14 ± 2 kJ/mol